Easiest reactions found, calculated (gas phase, no zero-point energy; products apart; closed-shell steps only)

COC1(SC)CCN1
- COC1=NCC1.CS: barrier 42 ± 1 kcal/mol   reaction energy 11 ± 1 kcal/mol
- CO.CSC1=NCC1: barrier 54 ± 1 kcal/mol   reaction energy 12 ± 1 kcal/mol
- C=C(OC)SC.C=N: barrier 59 ± 2 kcal/mol   reaction energy 18 ± 1 kcal/mol
- CNCCC(=O)SC: barrier 67 ± 1 kcal/mol   reaction energy -29 ± 1 kcal/mol
- C=C.COC(=N)SC: barrier 77 ± 1 kcal/mol   reaction energy 3 ± 1 kcal/mol
CSC(N)=C(C)C
- CC(C)=C=N.CS: barrier 63 ± 1 kcal/mol   reaction energy 29 ± 1 kcal/mol
- CC(C)(C)C(N)=S: barrier 67 ± 2 kcal/mol   reaction energy -18 ± 1 kcal/mol